Loss of acetaldehyde: 6 computed examples (gas phase, electronic energies; products apart, ions in contact; closed-shell steps only)

(barrier, reaction energy; kJ/mol)
C=COC(O)C(=N)CC → CC=O.CCC(=N)C=O: 139 ± 3, 5 ± 3
C=C(C#CO)OCC → C=C=C=CO.CC=O: 202 ± 2, 29 ± 1
C=C1CC1(OC)OCC → CC=O.COC1=C(C)C1: 244 ± 2, 77 ± 2
C=CO/C(C)=C(/ON)SC → C=C=C(ON)SC.CC=O: 274 ± 3, 95 ± 3
CC(=O)C[NH3+] → C=[NH2+].CC=O: 373 ± 1, 64 ± 1
C=C=C(C)C(O)(F)C(C)=O → C=C=C(C)C(=O)F.CC=O: 390 ± 3, 31 ± 3